Computed reactions and their energies (gas phase, no zero-point energy; products apart; ±0.03 eV)

From C=NC/C(COC)=N\B(C)N

| product | reaction energy (eV) |
|---|---|
| C=NCC(=C)NB(C)N.C=O | 0.08 |
| COCC1=NB(C)NCNC1 | -0.24 |